Calculated reactions and barriers (electronic energies, gas phase; reactants and products apart; closed-shell steps only; from a machine-learned potential)

CC/N=[C:1](/[SiH2:2]N)[CH:3](C)[F:4]>>CCN=[C:1]=[CH:3]C.N[SiH2:2][F:4]
broken C1–Si2, C3–F4; formed Si2–F4
reaction energy -20.9 ± 0.6 kcal/mol, Ea = 40.2 ± 0.6 kcal/mol

CC/[N:1]=C(\C(C)F)[SiH2:2]N>>CC[NH:1]/C(C(C)F)=[SiH:2]/N
broken Si2–H3; formed N1–H3
reaction energy 20.9 ± 0.6 kcal/mol, Ea = 52.9 ± 0.7 kcal/mol

CC/N=C(/[SiH2]N)[CH:1]([CH3:2])[F:3]>>CC/N=C(/[SiH2]N)[CH:1]=[CH2:2].[FH:3]
broken C1–F3, C2–H4; formed F3–H4
reaction energy 13.0 ± 0.6 kcal/mol, Ea = 63.8 ± 0.6 kcal/mol

C[CH2:1]/N=C(/[SiH2]N)[CH:2](C)[F:3]>>C/[CH:1]=N/C([SiH2]N)=[CH:2]/C.[FH:3]
broken C1–H4, C2–F3; formed F3–H4
reaction energy 7.6 ± 0.6 kcal/mol, Ea = 66.4 ± 0.7 kcal/mol

C[CH:3](F)/C(=N\[CH2:2][CH3:1])[SiH2]N>>C/[C:3](F)=C(/N=[CH2:2])[SiH2]N.[CH4:1]
broken C1–C2, C3–H4; formed C1–H4
reaction energy 17.9 ± 0.6 kcal/mol, Ea = 81.4 ± 0.7 kcal/mol

---

CC(=[S:1])[N:2](C)[CH2:3][PH2:4]>>C/C([SH:1])=[N:2]\C.[CH2:3]=[PH:4]
broken N2–C3, P4–H5; formed S1–H5
reaction energy 30.9 ± 0.5 kcal/mol, Ea = 47.6 ± 0.5 kcal/mol

CC(=S)[N:1](C)[CH2:2][PH2:3]>>CC(=S)[NH:1]C.[CH2:2]=[PH:3]
broken N1–C2, P3–H4; formed N1–H4
reaction energy 17.5 ± 0.5 kcal/mol, Ea = 57.7 ± 0.5 kcal/mol

CN(CP)C([CH3:1])=[S:2]>>CN(CP)C(=[CH2:1])[SH:2]
broken C1–H3; formed S2–H3
reaction energy 20.8 ± 0.5 kcal/mol, Ea = 59.1 ± 0.5 kcal/mol

C[C:1](=S)[N:2](C)[CH2:3][PH2:4]>>C[C:1](=S)[PH2:4].C[N:2]=[CH2:3]
broken C1–N2, C3–P4; formed C1–P4
reaction energy 32.9 ± 0.5 kcal/mol, Ea = 61.3 ± 0.5 kcal/mol

CC(=[S:1])[N:2](CP)[CH3:3]>>C/C([S:1][CH3:3])=[N:2]\CP
broken N2–C3; formed S1–C3
reaction energy 4.9 ± 0.5 kcal/mol, Ea = 66.5 ± 0.5 kcal/mol

C[N:2](CP)C(=S)[CH3:1]>>C[NH+:2](CP)C([S-])=[CH2:1]
broken C1–H3; formed N2–H3
reaction energy 35.0 ± 0.5 kcal/mol, Ea = 73.6 ± 0.5 kcal/mol

---

CC1(C)CCC[N:3]1[CH2:2][CH3:1]>>CC1(C)CCC[NH:3]1.[CH2:1]=[CH2:2]
broken C1–H4, C2–N3; formed N3–H4
reaction energy 22.1 ± 0.6 kcal/mol, Ea = 67.6 ± 0.6 kcal/mol

CC[N:1]1C[CH2:2]CC1(C)C>>CC[NH+:1]1C[CH-:2]CC1(C)C
broken C2–H3; formed N1–H3
reaction energy 69.1 ± 0.6 kcal/mol, Ea = 74.0 ± 0.6 kcal/mol

CC[N:1]1CC[CH2:2]C1(C)C>>CC[NH+:1]1CC[CH-:2]C1(C)C
broken C2–H3; formed N1–H3
reaction energy 69.4 ± 0.6 kcal/mol, Ea = 74.3 ± 0.6 kcal/mol

CC1(C)CC[CH2:3][N:2]1[CH2:1]C>>CC(C)(CC[CH3:3])/[N:2]=[CH:1]/C
broken C1–H4, N2–C3; formed C3–H4
reaction energy 3.6 ± 0.6 kcal/mol, Ea = 83.4 ± 2.1 kcal/mol

CC[N:1]1CCC[C:2]1(C)[CH3:3]>>CC[N:1]1CCC[CH:2](C)[CH2:3]1
broken N1–C2, C3–H4; formed N1–C3, C2–H4
reaction energy -2.6 ± 0.6 kcal/mol, Ea = 113.9 ± 0.7 kcal/mol

---

CC(C#C[C:2](C)=[CH2:1])C([CH3:3])=[O:4]>>C[C@@H]1C#C[C@H:2](C)[CH2:1][O:4]C1=[CH2:3]
broken C3–H5; formed C1–O4, C2–H5
reaction energy 31.4 ± 0.5 kcal/mol, Ea = 77.0 ± 0.4 kcal/mol

CC(=O)C([C:2]#CC(C)=[CH2:1])[CH3:3]>>CC(=O)C1[C:2](=C=C(C)[CH3:1])[CH2:3]1
broken C3–H4; formed C1–H4, C2–C3
reaction energy 15.6 ± 0.4 kcal/mol, Ea = 78.8 ± 0.4 kcal/mol

---

C[C:2]([O-])(/[CH:1]=C/[N+](=O)[O-])[O:3]C>>C[C:2](=O)[CH:1](C=[N+]([O-])[O-])[O:3]C
broken C2–O3; formed C1–O3
reaction energy -8.7 ± 0.7 kcal/mol, Ea = 4.0 ± 0.7 kcal/mol

---

C/[C:1](N)=C(/O)[SH:2].CP1=CC=1[CH:4]=[CH2:3]>>CP1C=C1[CH2:4][CH2:3][C:1](C)(N)C(O)=[S:2]
broken S2–H5; formed C1–C3, H5–C4
reaction energy -32.1 ± 0.8 kcal/mol, Ea = 17.8 ± 0.8 kcal/mol

---

O=C(F)/[C:4](F)=N/[CH:3]1C[N:2]1[CH3:1]>>O=C(F)[CH:4](F)/N=[CH:3]/C[N:2]=[CH2:1]
broken C1–H5, N2–C3; formed C4–H5
reaction energy -10.7 ± 0.7 kcal/mol, Ea = 48.1 ± 0.7 kcal/mol

C[N:1]1[CH2:2][CH:3]1/N=[C:4](\F)C(=O)F>>C/[N:1]=[CH:2]\[CH:3]=N/[CH:4](F)C(=O)F
broken N1–C3, C2–H5; formed C4–H5
reaction energy -5.1 ± 0.7 kcal/mol, Ea = 50.8 ± 2.1 kcal/mol

O=C(F)/C(F)=N/C1[N:2]([CH3:1])[CH2:3]1>>O=C(F)/C(F)=N/C([N:2]=[CH2:1])[CH3:3]
broken C1–H4, N2–C3; formed C3–H4
reaction energy -16.7 ± 0.7 kcal/mol, Ea = 66.3 ± 0.7 kcal/mol

---

CC1=N[CH2:1]O[CH2:2]1>>Cc1n[cH:1]o[cH:2]1.[H:3][H:4]
broken C1–H3, C2–H4; formed H3–H4
reaction energy 14.9 ± 0.4 kcal/mol, Ea = 55.5 ± 0.4 kcal/mol

C[C:1]1=N[CH2:2][O:3][CH2:4]1>>C[CH:1](N=[CH2:2])[CH:4]=[O:3]
broken C2–O3, C4–H5; formed C1–H5
reaction energy 10.8 ± 0.4 kcal/mol, Ea = 63.3 ± 0.4 kcal/mol

C1OC[N:2]=C1[CH3:1]>>C1OC[NH:2]C1=[CH2:1]
broken C1–H3; formed N2–H3
reaction energy 12.0 ± 0.4 kcal/mol, Ea = 76.8 ± 0.4 kcal/mol

CC1=[N:1][CH2:2]OC1>>C[C-]1CO[CH:2]=[NH+:1]1
broken C2–H3; formed N1–H3
reaction energy 46.3 ± 0.4 kcal/mol, Ea = 77.0 ± 0.5 kcal/mol